Calculated reaction energies (electronic energies, gas phase; reactants and products apart; closed-shell steps only; ±0.02 eV)

product, reaction energy (eV)

**C#CC(O)=S.CP(N)CF**
CP(CF)[NH2+]C=C=C(O)[S-]	0.62
NP(CF)CC=C=C(O)S	-0.50
CP(N)C(F)C=C=C(O)S	-0.50

**CC1(C)NOC(OC#N)O1**
CC(C)=[NH+][O-].N#COC=O	0.93
CC(C)(NN=C=O)OC=O	-1.48
CNC(C)=O.N#COC=O	-1.35
CC(C)(NOC=O)OC#N	-0.25

**CC(C)NC(C)O**
CC(C)N.CC=O	0.55
C/C=N/C(C)C.O	0.39
C=CNC(C)C.O	0.62
C.CC(C)NC=O	-0.22
C.CC(C)/N=C/O	0.28
CC(C)O.CC=N	0.74

**C/C=C1\OC=C(C=O)C1C**
CC=C=C(C)/C(C=O)=C\O	0.87
C/C=C\C(C)=C(C=O)C=O	0.32
CC=C=C(C)C(C=O)C=O	1.06

**C[C@]1(O)[C@@H]2CCN21**
CC(=O)C1CCN1	-0.98
CC(=O)N1CCC1	-1.48
C=CC(C)(O)N=C	-0.77
CC1(O)C=CCN1	-1.49
C.O=C1C2CCN12	0.85

**CB1CN(C#CO)C1**
CB1CCN1C#CO	-1.75
CB1C[N+](=C=C[O-])C1	-0.48

**C=C(P)C(F)=S**
FC1=C(P)CS1	0.30
CC(=P)C(F)=S	-0.06
C=C=C(F)SP	0.79

**N/C=C/ON.NC(Cl)SN=S**
N=C[C@H](ON)SNS[C@H](N)Cl	-1.31

**N[C@H]1O[C@@H](O)N2CC[C@H]12**
N[C@@H](OC=O)[C@H]1CCN1	0.01
N[C@@H](O)[C@H]1CCN1C=O	-0.41
N=CC1CCN1C(O)O	0.36
N=COC(O)N1CCC1	0.57

**N=C1CCNC(O)C1**
C=C(N)CCNC=O	-0.18
N=C(CC=O)CCN	0.47
C=C(N)CC/N=C/O	0.39
N=C1CC=NCC1.O	0.53
CC(=N)CCNC=O	-0.40
CC(O)NCCC#N	0.03

**CCOC(C)(Cl)SC**
C=C(OCC)SC.Cl	0.83
C=C(Cl)OCC.CS	1.07
C=C.CSC(C)(O)Cl	0.75
C=C(Cl)SC.CCO	0.94
CC(=S)Cl.CCOC	1.01

**CC1(C)CCC(N)(N)O1**
CC(C)(O)CCC(=N)N	0.15
CC1(C)CCC(=N)O1.N	0.34
C=C(C)CCC(N)(N)O	0.56
CC1(C)CC=C(N)O1.N	0.79
CCC(C)(C)OC(=N)N	0.21
CC1(C)CCNC(N)O1	0.36